[R]C1=CCC1 with cyclopentadiene ([4+2] cycloaddition): calculated barriers for 6 substituents R (electronic energies, gas phase; relative to separate molecules; lowest routes found; from a machine-learned potential, ±0.7 kcal/mol)

R = 4-pyridyl: C1=C(c2ccncc2)CC1.C1=CCC=C1 → C1=C[C@@H]2C[C@H]1[C@]1(c3ccncc3)CC[C@H]21

| R | barrier relative to R = H (kcal/mol) | reaction energy (kcal/mol) |
|---|---|---|
| 4-pyridyl | -2 | -27 |
| fluoromethyl | -2 | -32 |
| methylsulfinyl | -1 | -35 |
| chloro | 0 | -32 |
| H | 0 | -34 |
| methoxy | 5 | -25 |
(R = H: 18 kcal/mol)